Calculated reactions (gas phase, electronic energies; reactants and products apart; machine-learned potential, ±0.7 kcal/mol)

C(=[CH2:3])[OH:4].NC[CH:1]=[C:2]=O → NC[CH2:1][C:2](=O)[CH2:3]C=[O:4] (addition): broken O4–H5; formed C1–H5, C2–C3; reaction energy -36.7 kcal/mol; barrier 21.6 kcal/mol

C(=[CH2:4])[OH:5].O=[C:1]=C[CH2:2][NH2:3] → O=[C:1](C=[CH2:2])[CH2:4]C=[O:5].[NH3:3] (exchange): broken C2–N3, O5–H6; formed C1–C4, N3–H6; reaction energy -21.7 kcal/mol; barrier 22.9 kcal/mol

C=C[OH:3].NCC=[C:1]=[O:2] → C=C[O:3]/[C:1](=C/CN)[OH:2] (addition): broken O3–H4; formed C1–O3, O2–H4; reaction energy -16.6 kcal/mol; barrier 35.7 kcal/mol

C(=[CH2:3])[OH:4].NC[CH:1]=[C:2]=O → NC[CH:1]([CH:2]=O)[CH2:3]C=[O:4] (addition): broken O4–H5; formed C1–C3, C2–H5; reaction energy -33.4 kcal/mol; barrier 48.4 kcal/mol

NC[CH:1]=C=[O:2].O[CH:4]=[CH2:3] → NC[C:1]#C[O:2][CH2:3][CH2:4]O (addition): broken C1–H5; formed O2–C3, H5–C4; reaction energy 18.0 kcal/mol; barrier 54.4 kcal/mol

C(=[CH2:3])[OH:4].FC(F)(F)OC=[C:1]=[O:2] → FC(F)(F)O/C=[C:1](\[OH:2])[CH2:3]C=[O:4] (addition): broken O4–H5; formed C1–C3, O2–H5; reaction energy -40.2 kcal/mol; barrier 1.0 kcal/mol

C(=[CH2:3])[OH:4].O=[C:2]=[CH:1]OC(F)(F)F → O=[C:2]([CH2:1]OC(F)(F)F)[CH2:3]C=[O:4] (addition): broken O4–H5; formed C1–H5, C2–C3; reaction energy -49.0 kcal/mol; barrier 9.3 kcal/mol

C=C[OH:3].FC(F)(F)OC=[C:1]=[O:2] → C=C[O:3]/[C:1](=C/OC(F)(F)F)[OH:2] (addition): broken O3–H4; formed C1–O3, O2–H4; reaction energy -21.6 kcal/mol; barrier 27.6 kcal/mol

C=C[OH:3].O=[C:2]=[CH:1]OC(F)(F)F → C=C[O:3][C:2](=O)[CH2:1]OC(F)(F)F (addition): broken O3–H4; formed C1–H4, C2–O3; reaction energy -47.5 kcal/mol; barrier 29.3 kcal/mol

FC(F)(F)O[CH:1]=C=[O:2].O[CH:4]=[CH2:3] → O[CH:4]([O:2]C#[C:1]OC(F)(F)F)[CH3:3] (addition): broken C1–H5; formed O2–C4, H5–C3; reaction energy 8.8 kcal/mol; barrier 38.4 kcal/mol